Calculated reactions, lowest barriers found (gas phase, no zero-point energy; relative to separate molecules)

C=C=C=CC(=S)C(F)CCl

| product | barrier (eV) | reaction energy (eV) |
|---|---|---|
| FC(CCl)C1=CC#CCS1 | 1.35 ± 0.03 | +0.56 ± 0.03 |
| C=C=C/C=C1/SC1(F)CCl | 2.29 ± 0.09 | -0.04 ± 0.03 |
| C=C=C=C/C(S)=C(\F)CCl | 2.48 ± 0.03 | +0.08 ± 0.03 |

C#CC(N)=C=O.O=CC(=O)CF

| product | barrier (eV) | reaction energy (eV) |
|---|---|---|
| NC1=C=CC(C(=O)CF)OC1=O | 0.52 ± 0.04 | -1.63 ± 0.04 |
| NC1=C=COC(C=O)(CF)C1=O | 0.94 ± 0.04 | -0.89 ± 0.04 |
| NC(=C=O)/C=C/O/C(C=O)=C/F | 1.72 ± 0.04 | -1.00 ± 0.04 |
| NC(=C=CC(=O)C(=O)CF)C=O | 1.73 ± 0.04 | -1.93 ± 0.04 |
| C#C[C@](N)(C=O)[C@@H](F)C(=O)C=O | 1.75 ± 0.09 | -1.23 ± 0.04 |
| C#CC(N)(C=O)O/C(C=O)=C/F | 1.88 ± 0.10 | -0.36 ± 0.04 |